Computed reactions and barriers (electronic energies, gas phase; products apart; from a machine-learned potential, ±4 kJ/mol)

CC([NH:3]C[C:1](OCC(=O)O)=[O:2])=[O:4]>>CC1=[N:3]C[C:1](OCC(=O)O)([OH:2])[O:4]1
broken N3–H5; formed C1–O4, O2–H5
Ea = 219 kJ/mol; energy change 86 kJ/mol

CC(=O)NC[C:1](=O)[O:2]CC(=O)[OH:3]>>CC(=O)NC[C:1](=O)[O:3]C(=O)C[OH:2]
broken C1–O2, O3–H4; formed C1–O3, O2–H4
Ea = 260 kJ/mol; energy change 57 kJ/mol

CC(=O)[NH:4][CH2:1][C:2](OCC(=O)O)=[O:3]>>CC(=O)[N:4]=[CH2:1].O=C(O)CO[C:2][OH:3]
broken C1–C2, N4–H5; formed O3–H5
Ea = 330 kJ/mol; energy change 344 kJ/mol

CC(=O)NCC(=O)O[CH2:1][C:2](=O)[OH:3]>>CC(=O)NCC(=O)O[CH:1]=[C:2]=O.[OH2:3]
broken C1–H4, C2–O3; formed O3–H4
Ea = 344 kJ/mol; energy change 204 kJ/mol

O=C(O)COC(=O)C[NH:1][C:2](=O)[CH3:3]>>O=C(O)COC(=O)C[N:1]=[C:2]=O.[CH4:3]
broken N1–H4, C2–C3; formed C3–H4
Ea = 371 kJ/mol; energy change 72 kJ/mol

CC(=O)N[CH2:1][C:2](=O)OCC(=O)[OH:3]>>CC(=O)N[CH3:1].O=C1CO[C:2](=O)[O:3]1
broken C1–C2, O3–H4; formed C1–H4, C2–O3
Ea = 383 kJ/mol; energy change 60 kJ/mol